Calculated reactions, lowest barriers found (gas phase, electronic energies; products apart; closed-shell steps only; from a machine-learned potential)

{
  "reactant": "N#CC[C@H]1C[C@@H]1C(N)=O",
  "reactions_kcal_mol": [
    {
      "product": "N#CC[C@H]1C[C@@H]1C(=N)O",
      "reaction_energy": 14,
      "barrier": 47,
      "error": 1,
      "type": "[1,3] hydrogen shift"
    },
    {
      "product": "N#C/C=C/C/C=C(\\N)O",
      "reaction_energy": 19,
      "barrier": 69,
      "error": 1
    },
    {
      "product": "N#CCC1C/C1=C(\\N)O",
      "reaction_energy": 37,
      "barrier": 71,
      "error": 1,
      "type": "[1,3] hydrogen shift"
    },
    {
      "product": "C=C(CCC#N)C(N)=O",
      "reaction_energy": -5,
      "barrier": 73,
      "error": 2
    },
    {
      "product": "N#CC[C@H]1C[C@@H]1N.[C-]#[O+]",
      "reaction_energy": 27,
      "barrier": 121,
      "error": 1,
      "type": "loss of carbon monoxide"
    }
  ]
}


{
  "reactant": "CC(=O)NC1CC1",
  "reactions_kcal_mol": [
    {
      "product": "C/C(O)=N\\C1CC1",
      "reaction_energy": 11,
      "barrier": 44,
      "error": 1,
      "type": "[1,3] hydrogen shift"
    },
    {
      "product": "C=CCOC(C)=N",
      "reaction_energy": 10,
      "barrier": 66,
      "error": 1
    },
    {
      "product": "C=C(O)NC1CC1",
      "reaction_energy": 25,
      "barrier": 66,
      "error": 1,
      "type": "[1,3] hydrogen shift"
    },
    {
      "product": "C/C=C/NC(C)=O",
      "reaction_energy": -12,
      "barrier": 67,
      "error": 2
    },
    {
      "product": "C=CCNC(C)=O",
      "reaction_energy": -6,
      "barrier": 67,
      "error": 2
    },
    {
      "product": "C1=CC1.CC(=N)O",
      "reaction_energy": 56,
      "barrier": 75,
      "error": 1
    },
    {
      "product": "C=C=O.NC1CC1",
      "reaction_energy": 40,
      "barrier": 75,
      "error": 1,
      "type": "loss of ketene"
    },
    {
      "product": "CC(=N)OC1CC1",
      "reaction_energy": 17,
      "barrier": 79,
      "error": 1,
      "type": "[1,3] shift of a group"
    },
    {
      "product": "CC/C=N/C(C)=O",
      "reaction_energy": -4,
      "barrier": 79,
      "error": 1
    },
    {
      "product": "C.O=C=NC1CC1",
      "reaction_energy": 16,
      "barrier": 85,
      "error": 1,
      "type": "loss of methane"
    }
  ]
}


{
  "reactant": "COC[C@H]1C[C@@H]1F",
  "reactions_kcal_mol": [
    {
      "product": "C=CC(F)COC",
      "reaction_energy": -8,
      "barrier": 64,
      "error": 1
    },
    {
      "product": "COC/C=C/CF",
      "reaction_energy": -7,
      "barrier": 69,
      "error": 2
    },
    {
      "product": "COC/C=C(\\C)F",
      "reaction_energy": -12,
      "barrier": 69,
      "error": 1
    },
    {
      "product": "CO/C=C\\CCF",
      "reaction_energy": -11,
      "barrier": 70,
      "error": 1
    },
    {
      "product": "C=C(F)CCOC",
      "reaction_energy": -11,
      "barrier": 70,
      "error": 2
    },
    {
      "product": "COCC1=CC1.F",
      "reaction_energy": 36,
      "barrier": 80,
      "error": 1,
      "type": "loss of hydrogen fluoride"
    },
    {
      "product": "COCC1C=C1.F",
      "reaction_energy": 37,
      "barrier": 81,
      "error": 1,
      "type": "loss of hydrogen fluoride"
    }
  ]
}


{
  "reactant": "BC(=C)C#CO",
  "reactions_kcal_mol": [
    {
      "product": "OC#CC1BC1",
      "reaction_energy": 15,
      "barrier": 44,
      "error": 1
    },
    {
      "product": "BC(C)=C=C=O",
      "reaction_energy": -16,
      "barrier": 51,
      "error": 1,
      "type": "[1,5] hydrogen shift"
    },
    {
      "product": "BC(=C)C=C=O",
      "reaction_energy": -32,
      "barrier": 60,
      "error": 1
    },
    {
      "product": "CC1=C(C#[O+])[BH2-]1",
      "reaction_energy": -13,
      "barrier": 64,
      "error": 1
    }
  ]
}


{
  "reactant": "COC1(C)CO/C(=C/N)CP1",
  "reactions_kcal_mol": [
    {
      "product": "CC1=PC/C(=C\\N)OC1.CO",
      "reaction_energy": 12,
      "barrier": 55,
      "error": 1,
      "type": "loss of methanol"
    },
    {
      "product": "C=C1CO/C(=C/N)CP1.CO",
      "reaction_energy": 17,
      "barrier": 70,
      "error": 1,
      "type": "loss of methanol"
    },
    {
      "product": "C.COC1=PC/C(=C\\N)OC1",
      "reaction_energy": 12,
      "barrier": 98,
      "error": 1,
      "type": "loss of methane"
    },
    {
      "product": "CO/C(C)=P\\C/C(=C\\N)OC",
      "reaction_energy": 14,
      "barrier": 99,
      "error": 1
    },
    {
      "product": "C[C@]12C[OH+][C-](CP1)[C@H](N)CO2",
      "reaction_energy": 64,
      "barrier": 102,
      "error": 1
    },
    {
      "product": "C=PC(C)(C[OH+]/[C-]=C/N)OC",
      "reaction_energy": 95,
      "barrier": 109,
      "error": 1
    }
  ]
}


{
  "reactant": "CC(C)(C)[C@H]1C[C@H]1[SiH3]",
  "reactions_kcal_mol": [
    {
      "product": "CC(C=[SiH2])C(C)(C)C",
      "reaction_energy": 12,
      "barrier": 68,
      "error": 2
    }
  ]
}